[R]C1=CC(=O)OC1=O with hydrogen bromide (addition): calculated barriers against R (electronic energies, gas phase; relative to separate molecules; lowest routes found; ±3 kJ/mol)

R = cyclobutyl: Br.O=C1C=C(C2CCC2)C(=O)O1 → O=C1OC(O)(Br)C=C1C1CCC1

| R | barrier (kJ/mol) | reaction energy (kJ/mol) |
|---|---|---|
| trimethylsilyl | 74 | -1 |
| methylsulfinyl | 87 | -4 |
| ethyl | 82 | +1 |
| silyl | 78 | -2 |
| 4-pyridyl | 80 | -1 |
| vinyl | 84 | +2 |
| ethynyl | 83 | 0 |
| dimethylphosphino | 81 | +12 |
| bromo | 89 | 0 |
| hydroxy | 121 | +8 |
| cyclobutyl | 80 | +1 |
| methyl | 84 | +1 |
| fluoro | 98 | +2 |
| 2-oxopropyl | 83 | 0 |
| chloromethyl | 88 | -1 |
| carboxymethyl | 86 | 0 |